Loss of acetaldehyde: 12 computed examples (electronic energies, gas phase; products apart; closed-shell steps only; from a machine-learned potential)

reaction energy, barrier in kcal/mol
C=CCC[C@](F)(CO)[C@@H](C)O>>C=CCCC(F)CO.CC=O  13.9 ± 0.8  95.5 ± 0.8
C[C@@H](F)[C@@](C)(S)S[C@H](C)O>>CC(F)C(C)(S)S.CC=O  12.8 ± 0.7  44.5 ± 0.7
CC(O)N(C)CF>>CC=O.CNCF  13.6 ± 0.5  43.8 ± 0.5
CC(O)OO>>CC=O.OO  17.2 ± 0.2  49.1 ± 0.2
C=C(OCC)C(C)(C)F>>C=CC(C)(C)F.CC=O  10.9 ± 0.6  80.0 ± 2.1
CSC#CC#CC(C)O>>C#CC#CSC.CC=O  15.9 ± 0.6  75.7 ± 0.6
CCOC(=S)CCl>>CC=O.S[C]CCl  62.8 ± 0.5  84.4 ± 0.5
CC(O)C1(C)COC1>>CC1COC1.CC=O  15.8 ± 0.3  90.4 ± 0.3
C=COCOC=C>>C=[C-][O+]=C.CC=O  73.1 ± 0.3  90.7 ± 0.3
C[C@H](N)C(C)(C)[C@H](C)O>>CC(C)C(C)N.CC=O  15.8 ± 0.6  87.0 ± 0.6
CCO/C(=N\C)C(C)C>>C/N=C/C(C)C.CC=O  12.8 ± 0.6  76.7 ± 0.6
CCOC(=S)CCl>>CC=O.S=CCCl  22.1 ± 0.5  69.2 ± 0.5